Calculated reactions, lowest barriers found (gas phase, no zero-point energy; machine-learned potential)

reaction, barrier, reaction energy (eV)
CC=C=C/C(CN)=C(/C)N>>C/C=C/C=C(/CN)C(C)=N  0.95 ± 0.03  -0.70 ± 0.03
Br/C=C\C1CO1>>O=CC/C=C\Br  2.11 ± 0.09  -0.96 ± 0.02
Br/C=C\C1CO1>>C=[O+][CH-]/C=C\Br  2.33 ± 0.09  +1.56 ± 0.02
Br/C=C\C1CO1>>O=C/C=C\CBr  2.55 ± 0.09  -1.02 ± 0.02
Br/C=C\C1CO1>>CC(=O)/C=C\Br  2.74 ± 0.09  -1.16 ± 0.02
Br/C=C\C1CO1>>OCC=C=CBr  2.99 ± 0.02  +0.10 ± 0.02
Br/C=C\C1CO1>>BrC1C=CCO1  3.46 ± 0.02  -1.12 ± 0.02
Br/C=C\C1CO1>>C=C(Br)C1CO1  3.99 ± 0.02  -0.04 ± 0.02
CO/C=N/C=C(\N)Cl>>COC/N=C\C(=N)Cl  1.96 ± 0.02  +0.59 ± 0.02